Computed reactions, easiest found (gas phase, no zero-point energy; products apart; closed-shell steps only; from a machine-learned potential)

reaction, reaction energy, barrier (kJ/mol)
CC[C@@H](C)[C@@H]1CN1C>>CCC(C)C/C=N/C  -67 ± 2  267 ± 9
CC[C@@H](C)[C@@H]1CN1C>>C=NCCC(C)CC  -51 ± 2  276 ± 9
CC[C@@H](C)[C@@H]1CN1C>>CCC(C)C1[CH-][NH+]1C  209 ± 2  278 ± 2
CC[C@@H](C)[C@@H]1CN1C>>C=N[C@@H](C)[C@H](C)CC  -59 ± 2  289 ± 9
CC[C@@H](C)[C@@H]1CN1C>>CCC(C)[C-]1C[NH+]1C  207 ± 2  291 ± 2
NC[C@@H]1S[C@@H]2C[C@@H](ON2)[C@H]1N>>NC[C@H](S)[C@H](N)[C@H]1CC=NO1  8 ± 3  226 ± 3
NC[C@@H]1S[C@@H]2C[C@@H](ON2)[C@H]1N>>NC[C@H](S)[C@H](N)[C@H]1C=CNO1  85 ± 3  231 ± 3
NC[C@@H]1S[C@@H]2C[C@@H](ON2)[C@H]1N>>NC/C=C(\N)[C@H]1C[C@@H](S)NO1  52 ± 3  349 ± 9
NC[C@@H]1S[C@@H]2C[C@@H](ON2)[C@H]1N>>NC[C@@H]1S[C@@H](NO)C=C[C@H]1N  43 ± 3  367 ± 3
NC[C@@H]1S[C@@H]2C[C@@H](ON2)[C@H]1N>>N=C[C@H]1C[C@@H](SCCN)NO1  69 ± 3  441 ± 3
NC[C@@H]1S[C@@H]2C[C@@H](ON2)[C@H]1N>>NCC(CN)SC1C=CON1  85 ± 3  487 ± 3
C[SiH](C)SC(C)(Cl)CCO>>C/C(=C\CO)S[SiH](C)C.Cl  70 ± 3  148 ± 3
C[SiH](C)SC(C)(Cl)CCO>>CC(=S)CCO.C[SiH](C)Cl  -1 ± 3  155 ± 3
C[SiH](C)SC(C)(Cl)CCO>>C=C(Cl)CCO.C[SiH](C)S  79 ± 3  271 ± 9
C[SiH](C)SC(C)(Cl)CCO>>C=CC(C)(Cl)S[SiH](C)C.O  51 ± 3  291 ± 3
C[SiH](C)SC(C)(Cl)CCO>>C=O.C[SiH](C)SC(C)(C)Cl  72 ± 3  396 ± 3
CCCC/C=N\CC>>C=CC.C=CNCC  99 ± 2  266 ± 2
CCCC/C=N\CC>>C=C/N=C/C.CCC  69 ± 2  313 ± 2
CCCC/C=N\CC>>CCCC[C]NCC  129 ± 2  337 ± 2
ONC1=NCCC1>>O/N=C1\CCCN1  -21 ± 2  219 ± 2
ONC1=NCCC1>>N=C1CCCN1O  -12 ± 2  243 ± 9
ONC1=NCCC1>>CCC[N+]#CN[O-]  213 ± 2  327 ± 2
ONC1=NCCC1>>ONC1=CCCN1  54 ± 2  388 ± 2
ONC1=NCCC1>>C=C(/N=C\C)NO  103 ± 2  406 ± 2
C=C(C=N)NCN>>C=N.CC(=N)C=N  83 ± 2  206 ± 2
C=C(C=N)NCN>>C=C(C=N)[N-]C[NH3+]  191 ± 2  229 ± 2
C=C(C=N)NCN>>C=NC(=C)C=N.N  84 ± 2  260 ± 2
C=C(C=N)NCN>>N/C=C1/CN1CN  136 ± 2  281 ± 2
C=C(C=N)NCN>>C=C(N)C=N.C=N  98 ± 2  288 ± 2
C=C(C=N)NCN>>C/C(C=N)=N/CN  16 ± 2  295 ± 2
C=C(C=N)NCN>>N=CC1CNCN1  14 ± 2  318 ± 2